Isomers by computed energy, kcal/mol (electronic energies, gas phase; best shapes found)

O=C1CC(O)(S)CO1 < O=C1OCC1(S)CO < COC(=O)C(=S)CO < O=COCC(=S)CO < O=C=C(CO)COS
0.0, 17.5 ± 0.6, 19.2 ± 0.6, 23.1 ± 0.6, 52.3 ± 0.6

N#CB=C=S < [C-]#[N+]B=C=S < [S+]#C[B-]1=C=N1 < B#CN=C=S
0.0, 8.5 ± 2.1, 20.0 ± 2.0, 75.6 ± 2.1

O=C(O)Cc1cc(CF)n[nH]1 < O=C(O)Cc1cc(CF)[nH]n1 < O=C(O)/C=C1/C=C(CF)NN1 < OC(O)=Cc1cc(CF)n[nH]1 < [O-]/C(O)=C\C1=CC(CF)=N[NH2+]1
0.0, 1.7 ± 0.8, 19.5 ± 0.8, 21.7 ± 0.8, 40.0 ± 0.8

CSc1cc(N(C)C)n[nH]1 < CSc1cc(N(C)C)[nH]n1 < CSC1C=C(N(C)C)N=N1 < CSC1=C=C(N(C)C)NN1 < C=[N+](C)C1C=C(SC)N[N-]1
0.0, 1.6 ± 0.7, 24.8 ± 0.7, 53.0 ± 0.7, 81.8 ± 2.2